Computed barriers for different R in [R][SiH2]Cl with hydrogen sulfide (electronic energies, gas phase; reactants and products apart; lowest routes found; from a machine-learned potential, ±1.5 kJ/mol)

R = dimethylamino: CN(C)[SiH2]Cl.S → CN(C)[SiH2]S.Cl

| R | barrier (kJ/mol) | reaction energy (kJ/mol) |
|---|---|---|
| cyano | 155 | 33 |
| isopropenyl | 147 | 39 |
| fluoromethyl | 137 | 38 |
| dimethylamino | 147 | 46 |
| methyl | 152 | 42 |
| acetamido | 168 | 42 |
| ethynyl | 157 | 38 |
| chloro | 162 | 37 |